Calculated reaction energies (electronic energies, gas phase; reactants and products apart; closed-shell steps only; machine-learned potential)

product, reaction energy (kJ/mol)

From C=C[C@@H]1O[C@H]2C[C@]1(Cl)C2
C=COC(C=C)C(=C)Cl	31 ± 3
C/C=C\OC1C=C(Cl)C1	46 ± 3
C=C[C@H](O)[C@@]1(Cl)C=CC1	20 ± 3
C/C=C/C1(Cl)CC(=O)C1	-63 ± 3

From O=C=C(O)C1=C(F)CS1
C=C(F)C(=S)C(O)=C=O	-73 ± 3
O=CC1=C(F)CS1.[C-]#[O+]	-75 ± 3
OC1=C(O)C12SC=C2F	127 ± 3
O=C/C(O)=C1/SC=C1F	-63 ± 3

From COC(O)CCO
CO.O=CCCO	61 ± 1
CO/C=C\CO.O	92 ± 1
CO/C=C/CO.O	81 ± 1
C=CC(O)OC.O	65 ± 1
CCO.COC=O	11 ± 1
C=O.COC(C)O	83 ± 1

From CCC1CBC(=O)S1
CCC1C[BH-](C#[O+])S1	-25 ± 2
CCC(=S)C[BH2-]C#[O+]	23 ± 2
CCC1CB=C(O)S1	233 ± 2

From B1CCNC1.C=C=CC=C=S
C=C(CC=C=S)B1CCNC1	-189 ± 3
C=C(/C=C\C=S)B1CCNC1	-215 ± 3
C=C1/C=C\[C]S[BH-]2CC[NH+]1C2	-32 ± 9

From COC(O)CS(C)(=O)=O
C=S(C)(=O)O.COC=O	208 ± 3
CO.CS(=O)(=O)CC=O	83 ± 3
C=S(=O)(O)CC(O)OC	208 ± 3
COC(O)C=S(C)(=O)O	212 ± 3

From C/C(N)=C(/O)S.CCC1=COC1
CC[C@@H]1CO[C@H]1[C@](C)(N)C(O)=S	-182 ± 4
CC[C@@H]1CO[C@H]1[C@@](C)(N)C(O)=S	-179 ± 4
CC[C@@H]1CO[C@H]1S/C(O)=C(\C)N	-137 ± 4
CC[C@@H]1CO[C@H]1O/C(S)=C(/C)N	-120 ± 4
C=C(N)C(O)(S)C1(CC)COC1	-89 ± 4

From COC(N)(O)CCl
CO.NC(=O)CCl	0 ± 2
COC(=O)CCl.N	-1 ± 2
COC(=O)CN.Cl	-7 ± 2
COC(=N)CCl.O	33 ± 2
CO.N=C(O)CCl	51 ± 2
CO/C(N)=C/Cl.O	78 ± 2
CO/C(N)=C\Cl.O	100 ± 2

From C#C[C@@]1([C@@H](N)S)C=CCOC1
C#C[C@@]1([C@@H]([NH3+])[S-])C=CCOC1	76 ± 3
C#CC1(C=N)C=CCOC1.S	79 ± 3
C#C[C@]12COC[C@H](C1)S[C@@H]2N	-74 ± 3
C=C1N[C@@H](S)[C@@]12C=CCOC2	-45 ± 3

From COC(O)(CCl)N(C)C
CN(C)C(=O)CCl.CO	-6 ± 3
CNC.COC(=O)CCl	5 ± 3
CO/C(=C\Cl)N(C)C.O	82 ± 3
CN(C)/C(O)=C\Cl.CO	102 ± 3
CN(C)C.O=C(O)CCl	-20 ± 3

From COC(O)(CN)CO
CO.NCC(=O)CO	55 ± 2
CO/C(=C\O)CN.O	85 ± 2
CO.N/C=C(/O)CO	108 ± 2
CO.NC/C(O)=C/O	83 ± 2
CO/C(=C/O)CN.O	81 ± 2
CN.COC(=O)CO	11 ± 2
C=N.COC(O)CO	108 ± 2

From COC(C)(O)Br
Br.COC(C)=O	-17 ± 2
Br.C=C(O)OC	92 ± 2
CC(=O)Br.CO	33 ± 2
CBr.CC(=O)O	-45 ± 2
C=C(Br)OC.O	104 ± 2